Computed reactions, easiest found (gas phase, electronic energies; reactants and products apart; closed-shell steps only; machine-learned potential)

**C/C=C(\C)C(=O)C1CC1**
* C=C/C=C(O)/C(C)=C/C, Ea = 67 ± 1 kcal/mol, reaction energy 3 ± 1 kcal/mol
* C[C@@H]1C(=O)C2(CC2)[C@H]1C, Ea = 90 ± 1 kcal/mol, reaction energy 5 ± 1 kcal/mol

**CC(=O)C(Cl)C(C)C**
* CC(=O)C=C(C)C.Cl, Ea = 59 ± 1 kcal/mol, reaction energy 14 ± 1 kcal/mol
* CC(=O)CC(C)(C)Cl, Ea = 63 ± 1 kcal/mol, reaction energy -4 ± 1 kcal/mol
* CC(=O)[C@@H](C)[C@H](C)Cl, Ea = 67 ± 1 kcal/mol, reaction energy -2 ± 1 kcal/mol
* C/C(O)=C(\Cl)C(C)C, Ea = 68 ± 1 kcal/mol, reaction energy 11 ± 1 kcal/mol
* C=C(O)C(Cl)C(C)C, Ea = 70 ± 1 kcal/mol, reaction energy 10 ± 1 kcal/mol
* CC(C)C(C)C(=O)Cl, Ea = 75 ± 1 kcal/mol, reaction energy -6 ± 1 kcal/mol
* C=C=O.CC(C)CCl, Ea = 91 ± 1 kcal/mol, reaction energy 27 ± 1 kcal/mol

**C=C(NC)NN.F/C=C1/OC1Br**
* CN/C(C[C@@]1(CF)O[C@@H]1Br)=N/N, Ea = 30 ± 1 kcal/mol, reaction energy -55 ± 1 kcal/mol

**CC1NSN1C.COC(C)N=N**
* CC=N.CNSCC(N=N)OC, Ea = 52 ± 1 kcal/mol, reaction energy -20 ± 1 kcal/mol

**C=CCS.CC1(O)C=C1Cl**
* C[C@@]1(O)[C@@H](Cl)[C@@H]1C/C=C\S, Ea = 22 ± 1 kcal/mol, reaction energy -47 ± 1 kcal/mol
* C=CCSC/C(Cl)=C(/C)O, Ea = 37 ± 2 kcal/mol, reaction energy -56 ± 1 kcal/mol
* C=CCSC/C(Cl)=C(\C)O, Ea = 38 ± 2 kcal/mol, reaction energy -59 ± 1 kcal/mol

**C/C(=C/N)C(C)(N)F**
* C/C(N)=C(/C)C=N.F, Ea = 19 ± 1 kcal/mol, reaction energy 13 ± 1 kcal/mol
* CC(=N)/C(C)=C\N.F, Ea = 39 ± 1 kcal/mol, reaction energy 9 ± 1 kcal/mol
* C=C(F)/C(C)=C\N.N, Ea = 76 ± 1 kcal/mol, reaction energy 22 ± 1 kcal/mol
* C.C/C(C=N)=C(/N)F, Ea = 78 ± 1 kcal/mol, reaction energy 16 ± 1 kcal/mol

**O=C(Cl)C(F)=S**
* O=C1SC1(F)Cl, Ea = 37 ± 1 kcal/mol, reaction energy 14 ± 1 kcal/mol
* FC1(Cl)OC1=S, Ea = 52 ± 1 kcal/mol, reaction energy 26 ± 1 kcal/mol
* O=C=C(F)SCl, Ea = 52 ± 2 kcal/mol, reaction energy 20 ± 1 kcal/mol
* F[C@@]12O[C@]1(Cl)S2, Ea = 73 ± 1 kcal/mol, reaction energy 72 ± 1 kcal/mol

**CCSC(C)(CCO)C(=O)Br**
* CCS[C@@]1(C)CCO[C@]1(O)Br, Ea = 44 ± 1 kcal/mol, reaction energy -2 ± 1 kcal/mol
* C/C(CCO)=C(\O)Br.CC=S, Ea = 50 ± 1 kcal/mol, reaction energy 38 ± 1 kcal/mol
* C=C(CCO)C(=O)Br.CCS, Ea = 62 ± 2 kcal/mol, reaction energy 20 ± 1 kcal/mol
* C=CC(C)(SCC)C(=O)Br.O, Ea = 72 ± 1 kcal/mol, reaction energy 12 ± 1 kcal/mol
* C[C@@]1(CCO)SCC[C@@]1(O)Br, Ea = 83 ± 1 kcal/mol, reaction energy -4 ± 1 kcal/mol
* C=O.CCSC(C)(C)C(=O)Br, Ea = 96 ± 1 kcal/mol, reaction energy 16 ± 1 kcal/mol